Calculated reactions, lowest barriers found (gas phase, no zero-point energy; reactants and products apart; closed-shell steps only; from a machine-learned potential)

**C/C(ON)=C(\P)Cl**
- C[C@]1(ON)P[C@H]1Cl: barrier 50.8 ± 0.5 kcal/mol, reaction energy 3.5 ± 0.5 kcal/mol
- C=C(ON)C(=P)Cl.[H][H]: barrier 59.4 ± 0.5 kcal/mol, reaction energy 37.0 ± 0.5 kcal/mol  (loss of hydrogen)
- CC(=C=P)ON.Cl: barrier 64.1 ± 0.5 kcal/mol, reaction energy 26.8 ± 0.5 kcal/mol  (loss of hydrogen chloride)
- CC(ON)C(=P)Cl: barrier 65.4 ± 0.6 kcal/mol, reaction energy 0.3 ± 0.5 kcal/mol  ([1,3] hydrogen shift)
**CSC(C)C(C)(C)N**
- CSC(C)=C(C)C.N: barrier 70.0 ± 0.6 kcal/mol, reaction energy 15.0 ± 0.6 kcal/mol  (loss of ammonia)
- C=CC(C)(C)N.CS: barrier 73.7 ± 0.6 kcal/mol, reaction energy 24.0 ± 0.6 kcal/mol  (loss of methanethiol)
- C.CSC(C)C(C)=N: barrier 85.0 ± 2.1 kcal/mol, reaction energy 11.9 ± 0.6 kcal/mol  (loss of methane)
- CC(C)=N.CCSC: barrier 96.3 ± 0.6 kcal/mol, reaction energy 16.4 ± 0.6 kcal/mol
**C/C=C1\OC=C(C)C1CC**
- C=C.CCc1cc(C)co1: barrier 52.2 ± 0.4 kcal/mol, reaction energy 12.2 ± 0.4 kcal/mol  (loss of ethylene)
- C/C=C\C(CC)=C(\C)C=O: barrier 82.1 ± 0.4 kcal/mol, reaction energy 3.2 ± 0.4 kcal/mol
- CC=C=C(CC)C(C)C=O: barrier 85.8 ± 0.4 kcal/mol, reaction energy 17.6 ± 0.4 kcal/mol
- C/C=C(\C=C(\C)C=O)CC: barrier 88.8 ± 0.4 kcal/mol, reaction energy 2.6 ± 0.4 kcal/mol
**C#C[C@]1(S)[C@H](N)[C@@]1(N)[SiH3]**
- C=C=C(S)C(N)([SiH3])C=N: barrier 33.6 ± 0.7 kcal/mol, reaction energy -10.6 ± 0.6 kcal/mol
- C=C=C(S)C(N)C(N)=[SiH2]: barrier 40.7 ± 0.7 kcal/mol, reaction energy 7.5 ± 0.7 kcal/mol
- C#CC(=S)C(N)([SiH3])CN: barrier 48.0 ± 2.1 kcal/mol, reaction energy -10.3 ± 0.6 kcal/mol
- C#C[C@]1([C@@H](N)[SiH3])S[C@@H]1N: barrier 50.3 ± 0.6 kcal/mol, reaction energy -11.8 ± 0.6 kcal/mol
- C#CC(S[SiH3])/C(N)=C/N: barrier 50.6 ± 0.6 kcal/mol, reaction energy -28.3 ± 0.6 kcal/mol
**C=CC(C)(OC)C(=C)C(=N)Cl**
- C=CC(C)(OC)C(=C)C#N.Cl: barrier 38.3 ± 0.8 kcal/mol, reaction energy 1.3 ± 0.8 kcal/mol  (loss of hydrogen chloride)
- C=C/C(C)=C(\C)C(=N)Cl.C=O: barrier 42.6 ± 0.8 kcal/mol, reaction energy 3.5 ± 0.8 kcal/mol  (loss of formaldehyde)
- C=C(C(=N)Cl)/C(C)=C/C.C=O: barrier 46.1 ± 0.8 kcal/mol, reaction energy 4.8 ± 0.8 kcal/mol  (loss of formaldehyde)
- C=CC(=C)C(=C)C(=N)Cl.CO: barrier 67.0 ± 0.8 kcal/mol, reaction energy 10.8 ± 0.8 kcal/mol  (loss of methanol)
- CO[C@]1(C)[C@H]2CC[C@]21C(=N)Cl: barrier 71.8 ± 2.1 kcal/mol, reaction energy 7.7 ± 0.8 kcal/mol
- C=C=C(C)C(=C)C(=N)Cl.CO: barrier 77.4 ± 0.8 kcal/mol, reaction energy 22.6 ± 0.8 kcal/mol  (loss of methanol)
**BC(=C)CCC.C=CSC(=O)Br**
- C=CSC(Br)OBC(=C)CCC: barrier 11.0 ± 0.8 kcal/mol, reaction energy -40.4 ± 0.9 kcal/mol  (addition)
- C=C[S+]([BH2-]C(=C)CCC)C(=O)Br: barrier 25.1 ± 2.2 kcal/mol, reaction energy -6.0 ± 0.8 kcal/mol  (addition)
**CCCSC(S)NNC**
- CCCS.C[N-]/[NH+]=C\S: barrier 39.7 ± 0.6 kcal/mol, reaction energy 30.0 ± 0.6 kcal/mol
- CCCS/C=N/NC.S: barrier 40.6 ± 0.6 kcal/mol, reaction energy 9.3 ± 0.6 kcal/mol  (loss of hydrogen sulfide)
- CCCS.CNNC=S: barrier 40.6 ± 0.6 kcal/mol, reaction energy 2.2 ± 0.6 kcal/mol
- C=N.CCCSC(N)S: barrier 76.2 ± 0.6 kcal/mol, reaction energy -4.8 ± 0.6 kcal/mol
- C=CC.CNNC(S)S: barrier 77.5 ± 0.6 kcal/mol, reaction energy 23.4 ± 0.6 kcal/mol  (loss of propene)
**CC1=C(C(C)S)C1**
- CC(C)=C1SC1C: barrier 46.4 ± 0.5 kcal/mol, reaction energy -28.6 ± 0.5 kcal/mol
- C=C1C/C1=C\C.S: barrier 50.8 ± 0.6 kcal/mol, reaction energy 18.3 ± 0.5 kcal/mol  (loss of hydrogen sulfide)
- C[C@H]1C[C@]12S[C@H]2C: barrier 55.0 ± 0.5 kcal/mol, reaction energy -19.0 ± 0.5 kcal/mol
- C/C=C1\CC1(C)S: barrier 55.5 ± 2.1 kcal/mol, reaction energy -12.3 ± 0.5 kcal/mol  ([1,3] shift of a group)
- C/C=C1C=C/1C.S: barrier 55.7 ± 2.1 kcal/mol, reaction energy 24.9 ± 0.5 kcal/mol  (loss of hydrogen sulfide)